Ring closure (ring of 4): 6 computed examples (electronic energies, gas phase; closed-shell steps only; machine-learned potential, ±0.6 kcal/mol)

barrier, reaction energy in kcal/mol
B/C(=C\CC)C(N)O | [BH2-]=C1[C@H](O)[NH2+][C@H]1CC | 45 | 31
C=C=NC(=C=CC)CC | C=C1N=C(CC)/C1=C/C | 28 | -19
C=N/C(C)=C(\C)[C@]1(C)S[Si@H]1C | CC1=NC[C@]1(C)[C@]1(C)S[Si@H]1C | 39 | -1
CC(=C=S)/C(Br)=C/S | CC1=C(Br)C(S)C1=S | 22 | -3
C=NN=C=C=CC(C)Br | CC(Br)C=C=C1CN=N1 | 37 | 1
O=C/C(F)=C(/Cl)Br | FC1=COC1(Cl)Br | 55 | 28